Calculated reaction energies (gas phase, no zero-point energy; reactants and products apart; closed-shell steps only)

CCNCC(C)C(=[CH2:1])[OH:2] → CCNCC(C)C([CH3:1])=[O:2] ([1,3] hydrogen shift): broken O2–H3; formed C1–H3; ΔE = -8.2 ± 0.6 kcal/mol

C=C(O)C(C)C[NH:1][CH2:2][CH3:3] → C=C(O)C(C)C[NH2:1].[CH2:2]=[CH2:3] (loss of ethylene): broken N1–C2, C3–H4; formed N1–H4; ΔE = 23.7 ± 0.6 kcal/mol

C=[C:1]([OH:2])[CH:3](C)CNCC → C=[C:1]=[O:2].CCNC[CH2:3]C (loss of ketene): broken C1–C3, O2–H4; formed C3–H4; ΔE = 21.4 ± 0.6 kcal/mol

C=C(O)C(C)[CH2:1][NH:2][CH2:3]C → C=C(O)C(C)[CH:1]=[NH:2].C[CH3:3] (loss of ethane): broken C1–H4, N2–C3; formed C3–H4; ΔE = 15.2 ± 0.6 kcal/mol

C#CCC[CH:1]=[C:2]=O.c1n[cH:4][nH][cH:3]1 → C#CCC[C@@H:1]1[C:2](=O)[C@@H:4]2N=C[C@H:3]1N2 ([4+2] cycloaddition): formed C1–C3, C2–C4; ΔE = -7.5 ± 0.8 kcal/mol

O=C=CCC[C:1]#[CH:2].c1n[cH:3]c[nH:4]1 → O=C=CCC[C:1](=[CH2:2])[CH:3]1C=[N:4]C=N1 (addition): broken N4–H5; formed C1–C3, C2–H5; ΔE = -19.6 ± 0.8 kcal/mol

C[C@@H]1[C@H](P)/C(=N/N)O[C@H:2]([F:3])[CH2:1]1 → C[C@@H]1[C@H](P)/C(=N/N)O[CH:2]=[CH:1]1.[FH:3] (loss of hydrogen fluoride): broken C1–H4, C2–F3; formed F3–H4; ΔE = 16.1 ± 0.8 kcal/mol

C[C@H]1C[C@@H](F)[O:1]/[C:2](=N\N)[C@H]1[PH2:3] → C[C@@H](C[C@@H](F)[OH:1])[C@H]1/[C:2](=N/N)[PH:3]1 (rearrangement): broken O1–C2, P3–H4; formed O1–H4, C2–P3; ΔE = 21.4 ± 0.8 kcal/mol

O=[C:2]=[CH:1]C[C:3](F)(F)[F:4] → O=[C:2]([CH:1]1C[C:3]1(F)F)[F:4] (rearrangement): broken C3–F4; formed C1–C3, C2–F4; ΔE = 8.8 ± 0.6 kcal/mol

O=C=C[CH2:1][C:2](F)(F)[F:3] → O=C=C[CH:1]=[C:2](F)F.[FH:3] (loss of hydrogen fluoride): broken C1–H4, C2–F3; formed F3–H4; ΔE = 29.6 ± 0.6 kcal/mol

O=[C:2]=C[CH2:1]C(F)(F)F → O=[CH:2]/C=[CH:1]\C(F)(F)F ([1,3] hydrogen shift): broken C1–H3; formed C2–H3; ΔE = 6.3 ± 0.6 kcal/mol

FC(F)(F)C[CH:1]=C=[O:2] → FC(F)(F)C[C:1]#C[OH:2] (rearrangement): broken C1–H3; formed O2–H3; ΔE = 30.5 ± 0.6 kcal/mol

O=C=[CH:1][CH2:2][C:3](F)(F)[F:4] → O=C=[CH:1][C:3](F)(F)[CH2:2][F:4] (rearrangement): broken C1–C2, C3–F4; formed C1–C3, C2–F4; ΔE = 14.1 ± 0.6 kcal/mol

FC(F)(F)[CH2:1]C=[C:2]=[O:3] → FC(F)(F)[CH:1]1C=[C:2]1[OH:3] (rearrangement): broken C1–H4; formed C1–C2, O3–H4; ΔE = 40.0 ± 0.6 kcal/mol

CC(C(C)=[CH2:2])=[C:1]=O → CC1=C(C)[CH2:2][C:1]1=O (ring closure (ring of 4)): formed C1–C2; ΔE = -3.0 ± 0.3 kcal/mol

CC(C([CH3:1])=[C:2]=O)=[CH2:3] → CC(=C1[CH2:1][C:2]1=O)[CH3:3] (rearrangement): broken C1–H4; formed C1–C2, C3–H4; ΔE = 27.7 ± 0.3 kcal/mol

C[C:1](=[C:2]=O)[C:3](C)=[CH2:4] → C[C@@:1]12[C:2](=O)[C@:3]1(C)[CH2:4]2 (rearrangement): formed C1–C4, C2–C3; ΔE = 20.7 ± 0.3 kcal/mol

C=[C:2](C(C)=[C:1]=O)[CH3:3] → C=[C:2]=C(C)[C:1](=O)[CH3:3] ([1,3] shift of a group): broken C2–C3; formed C1–C3; ΔE = 6.4 ± 0.3 kcal/mol

C=[C:3]([C:1](C)=C=[O:2])[CH3:4] → C=[C:3]=[CH2:4].C[C:1]#C[OH:2] (fragmentation): broken C1–C3, C4–H5; formed O2–H5; ΔE = 71.3 ± 0.3 kcal/mol

CCC(=[O:1])[C:2](=O)[Si:3](C)(C)C → CCC([O:1][Si:3](C)(C)C)=[C:2]=O ([1,3] shift of a group): broken C2–Si3; formed O1–Si3; ΔE = -6.3 ± 0.7 kcal/mol

CCC(=O)[C:1](=[O:2])[Si:3](C)(C)[CH3:4] → CCC(=O)[C:1]1([CH3:4])[O:2][Si:3]1(C)C (rearrangement): broken Si3–C4; formed C1–C4, O2–Si3; ΔE = -2.6 ± 0.7 kcal/mol

C[Si](C)(C)C(=O)C(=[O:1])[CH2:2]C → C[Si](C)(C)C(=O)/C([OH:1])=[CH:2]/C ([1,3] hydrogen shift): broken C2–H3; formed O1–H3; ΔE = 1.1 ± 0.7 kcal/mol

C[Si](C)(C)[C:2](=O)[C:1](=O)[CH2:3][CH3:4] → C[Si](C)(C)[C:2](=O)[CH2:3][C:1](=O)[CH3:4] (rearrangement): broken C1–C2, C3–C4; formed C1–C4, C2–C3; ΔE = -2.8 ± 0.7 kcal/mol

C[Si](C)(C)[C:2](=O)[C:1](=O)[CH2:3]C → C[CH:3]=[C:1]=O.C[Si](C)(C)[CH:2]=O (fragmentation): broken C1–C2, C3–H4; formed C2–H4; ΔE = 34.8 ± 0.7 kcal/mol